Isomers, calculated energies in eV (electronic energies, gas phase; best shapes found; ±0.03 eV)

| isomer | energy |
|---|---|
| CC(F)C(=O)C(C)(C)N | 0.00 |
| C[C@H](N)CC(=O)[C@@H](C)F | 0.00 |
| C[C@@H](F)[C@]1(O)C[C@]1(C)N | 0.73 |
| C[C@@H](F)[C@]1(O)[CH-][C@]1(C)[NH3+] | 3.52 |

| isomer | energy |
|---|---|
| O=C1CO[C@@H](Cl)[C@@H]2CC[C@H]12 | 0.00 |
| C=C(O)[C@H]1CC[C@H]1C(=O)Cl | 0.06 |
| O/C1=C\C/C=C/C(Cl)OC1 | 2.29 |

| isomer | energy |
|---|---|
| O[C@@H]1C[C@H]2O[C@@H]1[C@H](Cl)S2 | 0.00 |
| O[C@H]1[C@H](O)C=CS[C@H]1Cl | 0.03 |
| C[C@H]1O[C@@H](C=O)[C@H](Cl)S1 | 0.20 |
| O[C@@H]1C=CO[C@@H]1[C@@H](S)Cl | 0.51 |

| isomer | energy |
|---|---|
| Nc1cccc(CBr)n1 | 0.00 |
| N=C1CC=C=C(CBr)N1 | 2.98 |
| NC1=NC(CBr)=C=CC1 | 2.99 |
| NC1CC#CC(CBr)=N1 | 4.06 |

| isomer | energy |
|---|---|
| CC1=COBC1(C)CCO | 0.00 |
| C/C(BCCO)=C(\C)C=O | 1.56 |
| BC(C)(CCO)C(C)=C=O | 2.46 |

| isomer | energy |
|---|---|
| CC1=C(F)CCC1(C)O | 0.00 |
| CC/C(F)=C(/C)C(C)=O | 0.15 |
| C/C=C(\F)CCC(C)=O | 0.20 |
| C[C@@]12CC[C@@H](F)[C@]1(C)O2 | 0.29 |